Isomers by computed energy, kcal/mol (gas phase, no zero-point energy; best shapes found; ±0.8 kcal/mol)

C/C=N/C(=O)C1(F)COC1=S  0.0
FC1(C2=NCCO2)COC1=S  0.7
C=C/N=C(\O)C1(F)COC1=S  9.9
O=C(N1CC1)C1(F)COC1=S  14.9
FC1=C(N2CC2)OCOC1=S  18.4